Isomers by computed energy, kcal/mol (gas phase, no zero-point energy; best shapes found; from a machine-learned potential, ±0.6 kcal/mol)

O=C(F)/C=C1/OCOP1Br < O=C(F)C#CP(Br)OCO < O=C=C=C(F)P(Br)OCO < O=C(F)C1=P(OCO)=C1Br
0, 34, 47, 49

C[C@H]1CCP[C@H]1C=O < CC1CCOC=C1P ≈ C[C@H]1[C@H](C)P[C@H]1C=O ≈ C[C@H]1OC=C(P)[C@H]1C < C=C[C@H](C)[C@@H](P)C=O < C=CC(C)/C(P)=C/O < C/C=C\CO/C=C/P
0, 13, 13, 13, 24, 27, 37